Calculated reaction path (electronic energies, gas phase; machine-learned potential, ±0.6 kcal/mol)

CN1NCC=C1F → C[N+]1=NCC[C-]1F (hydrogen shift)

Reactant (Å):
C 1.348 1.028 0.868
N 0.162 0.212 0.720
N 0.494 -1.114 0.239
C -0.763 -1.569 -0.401
C -1.404 -0.291 -0.882
C -0.821 0.667 -0.166
F -1.113 1.957 -0.108
H 1.912 1.096 -0.072
H 1.979 0.583 1.632
H 1.055 2.026 1.180
H 1.140 -0.947 -0.542
H -1.380 -2.060 0.355
H -0.528 -2.291 -1.178
H -2.266 -0.185 -1.515

Transition state (Å), 51.4 kcal/mol above it:
C 1.377 0.947 1.105
N 0.330 0.172 0.480
N 0.642 -1.073 -0.057
C -0.721 -1.583 -0.366
C -1.166 -0.322 -1.072
C -0.737 0.649 -0.146
F -1.088 1.916 -0.022
H 2.263 0.898 0.475
H 1.605 0.533 2.082
H 1.047 1.977 1.205
H 0.228 -0.538 -1.415
H -1.278 -1.824 0.549
H -0.633 -2.448 -1.013
H -2.056 -0.194 -1.672

Product (Å), at 11.3 kcal/mol:
C 1.397 0.896 1.233
N 0.436 0.139 0.449
N 0.648 -1.147 0.274
C -0.563 -1.573 -0.441
C -1.141 -0.315 -1.111
C -0.670 0.663 -0.090
F -0.675 1.992 -0.320
H 2.351 0.875 0.714
H 1.499 0.423 2.203
H 1.045 1.916 1.336
H -0.669 -0.090 -2.077
H -1.289 -1.911 0.310
H -0.338 -2.396 -1.112
H -2.218 -0.360 -1.238

Changing bonds at start, saddle and product (Å; atoms numbered as listed): N3–H11 1.03, 1.52, 2.89; C5–H11 2.65, 1.45, 1.10


C=C(CC)ON(S)PCl → CCC(C)=O.S/N=P/Cl

Reactant (Å):
C -0.437 0.470 1.757
C -0.522 0.206 0.454
C -1.445 0.863 -0.520
C -0.697 1.666 -1.582
O 0.250 -0.717 -0.219
N 1.122 -1.434 0.651
S 0.469 -2.912 1.181
P 2.756 -1.427 0.203
Cl 2.806 -2.239 -1.705
H 0.272 -0.024 2.401
H -1.096 1.213 2.177
H -2.050 0.092 -0.999
H -2.120 1.509 0.040
H -0.034 1.023 -2.157
H -0.098 2.448 -1.119
H -1.399 2.135 -2.269
H -0.005 -2.463 2.353
H 2.718 -0.089 -0.237

Transition state (Å), 22.0 kcal/mol above it:
C -0.299 0.758 1.585
C -0.715 0.188 0.413
C -1.295 0.996 -0.722
C -0.521 0.917 -2.031
O -0.668 -1.110 0.256
N 1.003 -1.950 0.368
S 0.664 -3.218 1.365
P 2.308 -0.962 0.677
Cl 2.640 -0.082 -1.139
H -0.069 0.136 2.438
H -0.300 1.830 1.717
H -2.304 0.611 -0.880
H -1.398 2.031 -0.396
H -0.327 -0.119 -2.300
H 0.433 1.433 -1.953
H -1.093 1.380 -2.834
H 0.831 -2.685 2.597
H 1.598 0.165 1.247

Product (Å), at -42.6 kcal/mol:
C 0.128 1.500 1.620
C -0.589 0.290 1.089
C -1.585 0.510 -0.024
C -0.876 0.457 -1.379
O -0.347 -0.827 1.506
N 1.958 -2.218 -0.932
S 0.633 -3.171 -0.740
P 2.532 -1.022 -0.109
Cl 4.219 -0.507 -1.173
H 0.901 1.201 2.320
H -0.588 2.157 2.113
H -2.337 -0.275 0.036
H -2.075 1.477 0.101
H -0.416 -0.519 -1.534
H -0.100 1.219 -1.454
H -1.588 0.626 -2.183
H 0.051 -2.638 0.358
H 0.567 2.064 0.796

Changing bonds at start, saddle and product (Å; atoms numbered as listed): O5–N6 1.42, 1.87, 3.63; P8–H18 1.41, 1.45, 3.77; C1–H18 3.77, 2.02, 1.09


C[C@H](S)S[C@H](COC#N)SN → C=C(SN)SC(C)S.N=C=O (loss of isocyanic acid)

Reactant (Å):
C -1.552 1.447 2.265
C -1.403 0.549 1.047
S -2.032 -1.129 1.329
S 0.340 0.618 0.551
C 0.311 -0.489 -0.873
C 1.715 -0.928 -1.231
O 2.452 -1.457 -0.088
C 1.809 -2.346 0.588
N 1.238 -3.143 1.210
S -0.497 0.195 -2.337
N 0.547 1.499 -2.662
H -0.971 1.055 3.099
H -2.597 1.487 2.562
H -1.205 2.457 2.041
H -2.006 0.924 0.219
H -1.032 -1.531 2.125
H -0.307 -1.354 -0.609
H 2.316 -0.089 -1.567
H 1.677 -1.699 -1.998
H 0.865 1.468 -3.619
H 0.099 2.385 -2.476

Transition state (Å), 39.1 kcal/mol above it:
C -1.527 1.607 2.350
C -1.318 0.774 1.094
S -2.018 -0.886 1.202
S 0.458 0.842 0.730
C 0.641 -0.313 -0.644
C 1.974 -0.423 -1.079
O 2.742 -2.260 -0.412
C 1.720 -2.694 0.064
N 0.586 -2.815 0.424
S -0.597 -0.309 -1.943
N -0.017 0.945 -2.942
H -1.033 1.141 3.202
H -2.590 1.679 2.564
H -1.121 2.610 2.219
H -1.846 1.220 0.251
H -1.136 -1.366 2.087
H 0.402 -1.487 -0.119
H 2.775 0.052 -0.531
H 2.180 -0.729 -2.092
H 0.154 0.607 -3.878
H -0.662 1.720 -2.968

Product (Å), at -14.6 kcal/mol:
C -1.212 2.001 2.116
C -0.883 0.989 1.029
S -1.279 -0.710 1.527
S 0.848 1.248 0.565
C 1.067 0.127 -0.766
C 2.174 -0.628 -0.831
O 1.965 -4.040 -1.097
C 0.924 -3.623 -0.772
N -0.214 -3.312 -0.503
S -0.142 -0.049 -2.037
N -0.626 1.562 -2.297
H -0.589 1.835 2.994
H -2.254 1.903 2.409
H -1.035 3.013 1.753
H -1.501 1.160 0.150
H -0.407 -0.767 2.541
H -0.472 -2.468 -0.005
H 2.855 -0.680 0.007
H 2.402 -1.200 -1.720
H -0.225 1.934 -3.145
H -1.632 1.622 -2.341

Bond lengths, start to saddle to product (Å; atoms in order): C5–H17 1.09, 1.31, 3.11; C6–O7 1.46, 2.10, 3.43; N9–H17 2.98, 1.45, 1.01